Calculated relative energies of isomers, kcal/mol (gas phase, no zero-point energy; best shapes found; machine-learned potential, ±0.5 kcal/mol)

Brc1ccoc1  0
O=C1C=C(Br)C1  15
O=C1C=CC1Br  16
O=CC1C=C1Br  47
BrC1=C[C@@H]2O[C@H]12  62

---

C=C(C)CC(=O)N(C)CCC#N  0
C=CCCC(=O)N(C)CCC#N  2
CN(CCC#N)C(=O)CC1CC1  7